Isomers, calculated energies in kcal/mol (gas phase, no zero-point energy; best shapes found; machine-learned potential, ±0.6 kcal/mol)

isomer,energy
C[C@@H]1CC[C@@H]1C=N,0.0
CC1CC/C1=C/N,2.9
C/C=C1/CCC1N,4.3
C[C@@H]1C[C@@H]2[C@@H](N)[C@@H]21,13.6
C[C@@H]1CC[C@@H]1[C]N,34.6

isomer,energy
FC(F)(F)C1CC=C2C=CC=C21,0.0
FC(F)(F)C1C=CC2=C1CC=C2,3.9
FC(F)(F)[C@@H]1C=CC2=CC=C[C@@H]21,6.2
FC(F)(F)[C@@H]1C=C[C@@H]2C=CC=C21,9.9

isomer,energy
C[C@@H]1C[C@@H](N)[C@](C)(N)C1,0.0
C=CC[C@@](C)(N)[C@@H](C)N,16.4
C=CCC(C)([NH3+])[C-](C)N,83.8

isomer,energy
C=NC(=O)CC(=O)C=N,0.0
NC#CCC(=O)NC=O,2.1
N=C=C1CC(=O)NCO1,6.8
CC(=C=N)OCN=C=O,16.6
C=NC(=O)CC(O)=C=N,22.7

isomer,energy
CC(C)/C(Cl)=P/O,0.0
CC(C)/C(Cl)=P\O,3.3
CC(C)=C(Cl)PO,5.9